Dissociation, calculated reaction energy (electronic energies, gas phase; products apart, ions in contact; closed-shell steps only)

reaction energy in kcal/mol
CCN([O-])N(C)[NH+]=O → C/N=[NH+]\[O-].CCN=O: -21.2 ± 2.1
COC(Cl)NCC(C)C → CO/C=[NH+]\CC(C)C.[Cl-]: 2.3 ± 0.6
[CH2-]/C=C/C(N)C#N → C=C/C=C\N.[C-]#N: -21.3 ± 0.5
[O-][N+]([O-])=CC(F)c1cccs1 → O=[N+]([O-])/C=C\c1cccs1.[F-]: 2.7 ± 0.8
CC(/C=C/N)(CO)OC=O → C/C(=C/C=[NH2+])CO.O=C[O-]: 17.4 ± 0.7
FCc1ccc(C(F)F)s1 → F/C=C1\C=CC(CF)=[S+]1.[F-]: 57.5 ± 0.7